Calculated reactions, lowest barriers found (electronic energies, gas phase; relative to separate molecules; products apart, ions in contact; closed-shell steps only; machine-learned potential)

Start: C[C@@H]1CC(C)(C)S[C@H]1O
* CC(C=O)CC(C)(C)S, ΔE = 11 ± 1 kcal/mol   barrier 47 ± 1 kcal/mol
* CC1=CSC(C)(C)C1.O, ΔE = 10 ± 1 kcal/mol   barrier 65 ± 1 kcal/mol
* CC(C)=C[C@@H](C)[C@H](O)S, ΔE = 18 ± 1 kcal/mol   barrier 72 ± 1 kcal/mol
* CC(C=S)CC(C)(C)O, ΔE = 18 ± 1 kcal/mol   barrier 74 ± 1 kcal/mol
* CCCC(C)(C)SC=O, ΔE = 5 ± 1 kcal/mol   barrier 89 ± 1 kcal/mol

Start: OC1CO1.c1c[nH]cn1
* O=CCO.c1c[nH]cn1, ΔE = -18 ± 1 kcal/mol   barrier 18 ± 1 kcal/mol
* C1=NC=NC1.O=CCO, ΔE = -2 ± 1 kcal/mol   barrier 34 ± 1 kcal/mol
* O[C@@]1([C@H]2N=CCN2)CO1, ΔE = -2 ± 1 kcal/mol   barrier 63 ± 1 kcal/mol
* O[C@@H]1O[C@@H]1[C@@H]1N=CCN1, ΔE = -4 ± 1 kcal/mol   barrier 63 ± 1 kcal/mol

Start: N=C=C/N=C\N
* N=C/C=N\C=N, ΔE = -4 ± 1 kcal/mol   barrier 35 ± 1 kcal/mol
* N=CN1CC1=N, ΔE = 14 ± 1 kcal/mol   barrier 48 ± 1 kcal/mol
* N=C1C=NC1N, ΔE = 3 ± 1 kcal/mol   barrier 50 ± 1 kcal/mol
* N/C=N\C1C=N1, ΔE = 12 ± 1 kcal/mol   barrier 62 ± 1 kcal/mol

Start: COC(C)C#CCCl
* C=O.CC=C=CCCl, ΔE = 8 ± 1 kcal/mol   barrier 48 ± 1 kcal/mol
* C=C=C=C(C)OC.Cl, ΔE = 16 ± 1 kcal/mol   barrier 56 ± 1 kcal/mol
* CC=C=C(CCl)OC, ΔE = -4 ± 1 kcal/mol   barrier 63 ± 1 kcal/mol
* CC=C=C=CCl.CO, ΔE = 23 ± 1 kcal/mol   barrier 67 ± 1 kcal/mol
* C.CC(=O)C#CCCl, ΔE = -4 ± 1 kcal/mol   barrier 92 ± 2 kcal/mol

Start: NCC1CO1
* OCC1CN1, ΔE = -2 ± 1 kcal/mol   barrier 59 ± 1 kcal/mol
* NCCC=O, ΔE = -23 ± 1 kcal/mol   barrier 60 ± 2 kcal/mol
* CC(=O)CN, ΔE = -29 ± 1 kcal/mol   barrier 61 ± 2 kcal/mol
* N/C=C/CO, ΔE = -15 ± 1 kcal/mol   barrier 63 ± 1 kcal/mol
* C=CN.C=O, ΔE = 5 ± 1 kcal/mol   barrier 64 ± 1 kcal/mol
* N/C=C\CO, ΔE = -16 ± 1 kcal/mol   barrier 64 ± 1 kcal/mol
* [O-]C1C[NH2+]C1, ΔE = 37 ± 1 kcal/mol   barrier 69 ± 1 kcal/mol
* NC1COC1, ΔE = 0 ± 1 kcal/mol   barrier 70 ± 1 kcal/mol
* [NH3+]C[C-]1CO1, ΔE = 70 ± 1 kcal/mol   barrier 73 ± 1 kcal/mol
* C=COCN, ΔE = -10 ± 1 kcal/mol   barrier 80 ± 1 kcal/mol
* C1CO1.C=N, ΔE = 26 ± 1 kcal/mol   barrier 112 ± 1 kcal/mol

Start: ClC1CO1.OC1(Cl)SS1
* ClC1=[O+]C1.OC([S-])(S)Cl, ΔE = 55 ± 2 kcal/mol   barrier 59 ± 2 kcal/mol

Start: C=CN(C)C.O=C(O)CC1CO1
* CN(C)CCOC(=O)CC1CO1, ΔE = -9 ± 1 kcal/mol   barrier 46 ± 1 kcal/mol
* CN(C)CCO/C(O)=C\C1CO1, ΔE = 11 ± 1 kcal/mol   barrier 54 ± 1 kcal/mol
* CN(C)CC[C@@H](C(=O)O)[C@@H]1CO1, ΔE = -19 ± 1 kcal/mol   barrier 75 ± 1 kcal/mol

Start: C=C(Cl)C(C)CF
* C=C(C)C(=C)Cl.F, ΔE = 9 ± 1 kcal/mol   barrier 63 ± 1 kcal/mol
* C#CC(C)CF.Cl, ΔE = 31 ± 1 kcal/mol   barrier 69 ± 1 kcal/mol
* C=C=C(C)CF.Cl, ΔE = 30 ± 1 kcal/mol   barrier 70 ± 1 kcal/mol
* C[C@@]1(CF)C[C@H]1Cl, ΔE = 8 ± 1 kcal/mol   barrier 76 ± 1 kcal/mol
* CC1CC=C1Cl.F, ΔE = 18 ± 1 kcal/mol   barrier 94 ± 1 kcal/mol